Calculated reaction path (electronic energies, gas phase; from a machine-learned potential, ±0.6 kcal/mol)

CCC1=C(OC)N=NC1 → CCc1c[nH]nc1OC ([1,5] hydrogen shift)

19
reactant, positions in Å
C -2.08 -1.38 0.76
C -1.70 -0.17 -0.10
C -0.39 0.42 0.31
C 0.80 0.35 -0.32
O 1.06 -0.24 -1.50
C 2.43 -0.22 -1.92
N 1.82 1.01 0.41
N 1.34 1.49 1.47
C -0.09 1.18 1.54
H -3.04 -1.79 0.44
H -1.32 -2.16 0.67
H -2.16 -1.11 1.81
H -2.48 0.59 -0.03
H -1.63 -0.47 -1.15
H 2.45 -0.78 -2.85
H 3.07 -0.69 -1.18
H 2.76 0.80 -2.09
H -0.63 2.13 1.63
H -0.26 0.63 2.47

19
transition state, 25.2 kcal/mol above the reactant
C -2.19 -1.26 0.57
C -1.74 -0.01 -0.19
C -0.44 0.52 0.30
C 0.83 0.31 -0.23
O 1.07 -0.40 -1.34
C 2.44 -0.43 -1.76
N 1.81 0.88 0.49
N 1.26 1.56 1.49
C -0.16 1.31 1.43
H -3.13 -1.64 0.18
H -1.44 -2.05 0.49
H -2.32 -1.03 1.63
H -2.50 0.76 -0.12
H -1.63 -0.25 -1.25
H 2.45 -1.01 -2.67
H 3.06 -0.90 -0.99
H 2.80 0.57 -1.94
H -0.82 1.92 2.02
H 0.59 0.74 2.27

19
product, -26.6 kcal/mol relative to the reactant
C -2.16 -1.22 0.03
C -1.82 0.24 -0.26
C -0.51 0.64 0.34
C 0.78 0.22 -0.07
O 0.99 -0.61 -1.10
C 2.36 -0.92 -1.34
N 1.75 0.72 0.67
N 1.10 1.49 1.57
C -0.24 1.47 1.40
H -3.11 -1.50 -0.44
H -1.38 -1.87 -0.36
H -2.24 -1.40 1.10
H -2.61 0.89 0.13
H -1.79 0.40 -1.34
H 2.37 -1.56 -2.22
H 2.79 -1.43 -0.49
H 2.93 -0.01 -1.53
H -0.90 2.04 2.03
H 1.63 2.00 2.25

Bond lengths, start to saddle to product (Å; atoms in order): C9–H19 1.09, 1.27, 2.12; N8–H19 2.08, 1.32, 1.00